Computed reactions and barriers (gas phase, no zero-point energy; products apart; ±0.02 eV)

reactant: N[P:3]([CH2:2]C=[CH2:1])[CH3:4]
product: C([CH3:1])=[CH2:2].N[P:3]=[CH2:4]
bonds: broken C2-P3, C4-H5; formed C1-H5
barrier: 1.99 eV
reaction energy: +1.11 eV

reactant: CP(C[CH:2]=[CH2:1])[NH2:3]
product: CP1C[CH2:2][CH2:1][NH:3]1
bonds: broken N3-H4; formed C1-N3, C2-H4
barrier: 2.99 eV
reaction energy: -0.46 eV

reactant: CP(N)[CH2:2]C=[CH2:1]
product: CP(N)/[CH:2]=C\[CH3:1]
bonds: broken C2-H3; formed C1-H3
barrier: 3.56 eV
reaction energy: -0.02 eV

reactant: C=CC[P:1]([CH3:2])[NH2:3]
product: C=CC[P:1]=[NH:3].[CH4:2]
bonds: broken P1-C2, N3-H4; formed C2-H4
barrier: 3.71 eV
reaction energy: +1.21 eV

reactant: NP(C[CH:2]=[CH2:1])[CH3:3]
product: NP1C[CH:2]([CH3:1])[CH2:3]1
bonds: broken C3-H4; formed C1-H4, C2-C3
barrier: 4.13 eV
reaction energy: -0.11 eV


reactant: C/N=[C:1]1\[O:2][C@H:3](C)[C@:4]1(C)N
product: C/[CH:3]=[C:4](/C)N.CN=[C:1]=[O:2]
bonds: broken C1-C4, O2-C3
barrier: 2.11 eV
reaction energy: -0.16 eV

reactant: C/N=[C:1]1\[O:2][C@H:3](C)[C@:4]1(C)N
product: CN=[C:1]=[C:4](C)N.C[CH:3]=[O:2]
bonds: broken C1-O2, C3-C4
barrier: 2.39 eV
reaction energy: +1.43 eV

reactant: C/N=[C:1]1\[O:2][C@H](C)[C@:3]1(C)N
product: C[C@H]1[O:2][C@@:3]1(C)N.C[N+]#[C-:1]
bonds: broken C1-O2, C1-C3; formed O2-C3
barrier: 2.80 eV
reaction energy: +1.45 eV


reactant: C=N[C:1]1=C=C(C)[CH2:2][O:3][C:4]1=N
product: C=N[C:1]#CC(C)=[CH2:2].N=[C:4]=[O:3]
bonds: broken C1-C4, C2-O3
barrier: 1.43 eV
reaction energy: -0.55 eV

reactant: C=NC1=C=[C:1](C)[CH2:2][O:3][C:4]1=N
product: C=NC(C#[C:1]C)=[C:4]=N.[CH2:2]=[O:3]
bonds: broken C1-C2, O3-C4
barrier: 1.90 eV
reaction energy: +0.97 eV